Hydrogen transfer between molecules: 4 computed examples (gas phase, no zero-point energy; relative to separate molecules; products in contact; machine-learned potential)

(reaction energy; kcal/mol)
O=C(O)CCC(=O)F.[CH2-][S+](C)C>>C[S+](C)C.O=C(F)C/C=C(\[O-])O  -2.8 ± 0.9
N/C=C(\P)CO.N=C(CF)N=O>>NC(CF)=[N+]=O.[NH-]/C=C(\P)CO  8.6 ± 2.2
CC(C)CC(=O)O.[CH2-][S+](C)C>>CC(C)CC(=O)[O-].C[S+](C)C  -20.5 ± 0.8
CC(O)=C(N)N.CSC(=O)CS>>CC(O)C(N)=[NH2+].CS/C([O-])=C/S  4.1 ± 0.8